Calculated reactions, lowest barriers found (gas phase, no zero-point energy; reactants and products apart; closed-shell steps only; from a machine-learned potential)

{"reactant": "C=C1C(ON)C1(C)C", "reactions_kcal_mol": [{"product": "C=C(C=O)C(C)(C)N", "barrier": 37.5, "reaction_energy": -69.9, "error": 2.1}, {"product": "C#CC(C)(C)C=O.N", "barrier": 44.3, "reaction_energy": -37.2, "error": 2.1, "type": "loss of ammonia"}, {"product": "CC1=CC1(C)C.N=O", "barrier": 58.3, "reaction_energy": 34.6, "error": 2.1}]}

{"reactant": "N#CN/C=C\\O.PCN1CC1Cl", "reactions_kcal_mol": [{"product": "N=C=N/C=C\\O.PCN1CC1Cl", "barrier": 68.1, "reaction_energy": 4.2, "error": 0.9, "type": "hydrogen shift, carried by another molecule"}]}